Calculated reactions, lowest barriers found (gas phase, no zero-point energy; reactants and products apart; closed-shell steps only)

{
  "reactant": "C=N[C@@](C)(C#N)[C@@H](C)CC",
  "reactions_kcal_mol": [
    {
      "product": "C#N.CCC(C)C(C)=C=N",
      "barrier": 55.3,
      "reaction_energy": 28.3,
      "error": 0.7,
      "type": "loss of hydrogen cyanide"
    },
    {
      "product": "C/N=C(\\C)C#N.C=CCC",
      "barrier": 61.3,
      "reaction_energy": 26.6,
      "error": 0.7
    },
    {
      "product": "C=CCC.C=NC(C)=C=N",
      "barrier": 70.4,
      "reaction_energy": 53.4,
      "error": 0.7
    },
    {
      "product": "C/C=C\\C.C=NC(C)=C=N",
      "barrier": 71.1,
      "reaction_energy": 52.0,
      "error": 0.7
    },
    {
      "product": "C[C@@H]1CN[C@@](C)(C#N)[C@H]1C",
      "barrier": 91.0,
      "reaction_energy": -15.6,
      "error": 0.7
    }
  ]
}

{
  "reactant": "C=C[C@@H](C)P(C)[C@H](Cl)[C@@H](C)Cl",
  "reactions_kcal_mol": [
    {
      "product": "C/C=C/C.C=P[C@H](Cl)[C@@H](C)Cl",
      "barrier": 48.6,
      "reaction_energy": 28.5,
      "error": 0.8
    },
    {
      "product": "C/C=C\\C.C/P=C(\\Cl)C(C)Cl",
      "barrier": 50.1,
      "reaction_energy": 23.8,
      "error": 0.8
    },
    {
      "product": "C/C=C\\CP(C)[C@H](Cl)[C@@H](C)Cl",
      "barrier": 55.3,
      "reaction_energy": -2.0,
      "error": 0.8,
      "type": "[1,3] shift of a group"
    },
    {
      "product": "C=CC(C)P(C)/C(Cl)=C/C.Cl",
      "barrier": 55.9,
      "reaction_energy": 13.1,
      "error": 0.8,
      "type": "loss of hydrogen chloride"
    },
    {
      "product": "C=C[C@@H](C)P(C)[C@H](Cl)C=C.Cl",
      "barrier": 61.4,
      "reaction_energy": 19.8,
      "error": 0.8,
      "type": "loss of hydrogen chloride"
    },
    {
      "product": "C=C.C=CP(C)[C@H](Cl)[C@@H](C)Cl",
      "barrier": 81.6,
      "reaction_energy": 26.4,
      "error": 2.1,
      "type": "loss of ethylene"
    },
    {
      "product": "C[C@@H]1[C@@H](C)CP1[C@H](Cl)[C@@H](C)Cl",
      "barrier": 101.0,
      "reaction_energy": -4.5,
      "error": 0.8
    }
  ]
}

{
  "reactant": "C#COC(C)N.CC1=CN(N)C1",
  "reactions_kcal_mol": [
    {
      "product": "C=C1CN(N)[C@@H]1C(=C)O[C@@H](C)N",
      "barrier": 36.5,
      "reaction_energy": -46.9,
      "error": 0.8,
      "type": "addition"
    },
    {
      "product": "C=C1CN(N)[C@@H]1C(=C)O[C@H](C)N",
      "barrier": 38.1,
      "reaction_energy": -45.8,
      "error": 0.8,
      "type": "addition"
    }
  ]
}

{
  "reactant": "CSC/N=C\\SP",
  "reactions_kcal_mol": [
    {
      "product": "C=NCSP.C=S",
      "barrier": 47.7,
      "reaction_energy": 32.9,
      "error": 0.5
    },
    {
      "product": "CS/C=N/C=S.P",
      "barrier": 52.3,
      "reaction_energy": 25.3,
      "error": 0.5
    },
    {
      "product": "C=NCSC.P=S",
      "barrier": 59.7,
      "reaction_energy": 22.4,
      "error": 2.1
    },
    {
      "product": "CSCN=C=[PH]=S.[H][H]",
      "barrier": 64.9,
      "reaction_energy": 45.2,
      "error": 0.6,
      "type": "loss of hydrogen"
    }
  ]
}

{
  "reactant": "CC1(C)NCC(O)O1",
  "reactions_kcal_mol": [
    {
      "product": "CC(C)=NCC(O)O",
      "barrier": 45.0,
      "reaction_energy": 7.1,
      "error": 0.6
    },
    {
      "product": "C=C(C)NCC(O)O",
      "barrier": 46.9,
      "reaction_energy": 13.6,
      "error": 0.6
    },
    {
      "product": "CC(C)(O)NCC=O",
      "barrier": 47.3,
      "reaction_energy": 9.4,
      "error": 0.6
    },
    {
      "product": "CNC(C)(C)OC=O",
      "barrier": 86.1,
      "reaction_energy": -2.1,
      "error": 0.6
    },
    {
      "product": "CC1(C)N=CC(O)O1.[H][H]",
      "barrier": 107.8,
      "reaction_energy": 29.1,
      "error": 0.6,
      "type": "loss of hydrogen"
    }
  ]
}

{
  "reactant": "C=C(NC)C(N)(CC)OC",
  "reactions_kcal_mol": [
    {
      "product": "C=C(NC)C(=N)CC.CO",
      "barrier": 50.1,
      "reaction_energy": 12.5,
      "error": 0.7,
      "type": "loss of methanol"
    },
    {
      "product": "CCC(N)(OC)/C(C)=N\\C",
      "barrier": 66.9,
      "reaction_energy": 4.3,
      "error": 0.7,
      "type": "[1,3] hydrogen shift"
    },
    {
      "product": "C/C=C(/N)OC.C=CNC",
      "barrier": 90.3,
      "reaction_energy": 26.6,
      "error": 0.7
    }
  ]
}